Lowest calculated barriers found (gas phase, electronic energies; products apart; closed-shell steps only)

{
  "reactant": "CCCC(=O)C(=O)CBr",
  "reactions_kj_mol": [
    {
      "product": "CCCC1(O)O/C1=C/Br",
      "barrier": 229,
      "reaction_energy": 150,
      "error": 3
    },
    {
      "product": "C=CC.O=CC(=O)CBr",
      "barrier": 298,
      "reaction_energy": 134,
      "error": 3,
      "type": "loss of propene"
    },
    {
      "product": "CC/C=C(\\O)C(=O)CBr",
      "barrier": 311,
      "reaction_energy": 7,
      "error": 3,
      "type": "[1,3] hydrogen shift"
    },
    {
      "product": "CCCC(=O)/C(O)=C/Br",
      "barrier": 314,
      "reaction_energy": 8,
      "error": 3,
      "type": "[1,3] hydrogen shift"
    },
    {
      "product": "O=C1CCCC1(O)CBr",
      "barrier": 332,
      "reaction_energy": -42,
      "error": 3
    }
  ]
}

{
  "reactant": "C=C(C)CC(=O)C(C)=O",
  "reactions_kj_mol": [
    {
      "product": "C=C1CC(=O)C(C)(O)C1",
      "barrier": 181,
      "reaction_energy": -28,
      "error": 2
    },
    {
      "product": "CC1=CC(=O)C(C)(O)C1",
      "barrier": 217,
      "reaction_energy": -65,
      "error": 2
    },
    {
      "product": "C=C(C)/C=C1/OC1(C)O",
      "barrier": 242,
      "reaction_energy": 126,
      "error": 2
    },
    {
      "product": "C=C(C)C(C=O)C(C)=O",
      "barrier": 270,
      "reaction_energy": 17,
      "error": 2
    },
    {
      "product": "C=C1OCC(C)CC1=O",
      "barrier": 280,
      "reaction_energy": 5,
      "error": 2
    },
    {
      "product": "C#CC.C=C(O)C(C)=O",
      "barrier": 288,
      "reaction_energy": 163,
      "error": 2
    },
    {
      "product": "C=C(C)/C=C(/O)C(C)=O",
      "barrier": 296,
      "reaction_energy": 21,
      "error": 2,
      "type": "[1,3] hydrogen shift"
    },
    {
      "product": "C=C(C)/C=C(\\O)C(C)=O",
      "barrier": 313,
      "reaction_energy": -9,
      "error": 2,
      "type": "[1,3] hydrogen shift"
    }
  ]
}

{
  "reactant": "CC#CCC(=O)C(=O)CS",
  "reactions_kj_mol": [
    {
      "product": "CC#CCC1(O)SCC1=O",
      "barrier": 145,
      "reaction_energy": 13,
      "error": 3
    },
    {
      "product": "CC#C/C=C1/OC1(O)CS",
      "barrier": 225,
      "reaction_energy": 125,
      "error": 3
    },
    {
      "product": "Cc1ccc(C(=O)CS)o1",
      "barrier": 241,
      "reaction_energy": -151,
      "error": 3
    },
    {
      "product": "CC1=C=CC(C(=O)CS)O1",
      "barrier": 275,
      "reaction_energy": 149,
      "error": 3
    }
  ]
}

{
  "reactant": "CC(=O)CCC(=O)C(=O)Cc1ccncc1",
  "reactions_kj_mol": [
    {
      "product": "CC(=O)CCC1(O)O/C1=C/c1ccncc1",
      "barrier": 257,
      "reaction_energy": 122,
      "error": 5
    }
  ]
}

{
  "reactant": "C#CCC(=O)C(=O)CC(=C)C",
  "reactions_kj_mol": [
    {
      "product": "C#C/C=C1/OC1(O)CC(=C)C",
      "barrier": 207,
      "reaction_energy": 126,
      "error": 2
    },
    {
      "product": "C=C(C)CC(=O)c1ccco1",
      "barrier": 239,
      "reaction_energy": -150,
      "error": 2
    },
    {
      "product": "C#C/C=C(\\O)C(=O)CC(=C)C",
      "barrier": 297,
      "reaction_energy": -8,
      "error": 2,
      "type": "[1,3] hydrogen shift"
    },
    {
      "product": "C=C1CC(=O)C(=O)C=C(C)C1",
      "barrier": 432,
      "reaction_energy": -131,
      "error": 11
    }
  ]
}

{
  "reactant": "NC(=O)CC(=O)C(=O)CC(F)(F)F",
  "reactions_kj_mol": [
    {
      "product": "O=C1CC(=O)C(O)(CC(F)(F)F)N1",
      "barrier": 199,
      "reaction_energy": -25,
      "error": 4
    },
    {
      "product": "N=C(O)CC(=O)C(=O)CC(F)(F)F",
      "barrier": 205,
      "reaction_energy": 58,
      "error": 4,
      "type": "[1,3] hydrogen shift"
    },
    {
      "product": "N=C1CC(=O)C(O)(CC(F)(F)F)O1",
      "barrier": 228,
      "reaction_energy": 52,
      "error": 4
    },
    {
      "product": "F.NC(=O)CC(=O)C(=O)C=C(F)F",
      "barrier": 294,
      "reaction_energy": 118,
      "error": 4,
      "type": "loss of hydrogen fluoride"
    },
    {
      "product": "NC(=O)/C=C(\\O)C(=O)CC(F)(F)F",
      "barrier": 301,
      "reaction_energy": -18,
      "error": 4,
      "type": "[1,3] hydrogen shift"
    },
    {
      "product": "CC(=O)C(=O)CC(F)(F)F.N=C=O",
      "barrier": 338,
      "reaction_energy": 63,
      "error": 4,
      "type": "loss of isocyanic acid"
    }
  ]
}